Ring opening, calculated (electronic energies, gas phase; closed-shell steps only; from a machine-learned potential)

barrier, reaction energy in kcal/mol
- S=C1CN2C=C(O1)O2 → O=C1C=NCC(=S)O1: 4 ± 1, -132 ± 1
- C1=N[SiH2]C=c2oncc2=1 → N#Cc1cnoc1C=[SiH2]: 10 ± 1, -2 ± 1
- N[C@H]1C=N[C@@H]1C=S → N/C=C/N=C/C=S: 16 ± 1, -18 ± 1
- CCN(C)C1NO1 → CCN(C)/C=[NH+]/[O-]: 26 ± 1, -2 ± 1
- CC(C)=C(C)C1(Cl)NNS1 → CC(C)=C(C)C([S-])(Cl)[NH+]=N: 29 ± 2, 7 ± 1
- N=CCC1(Cl)SS1 → N=CCC(Cl)=S=S: 29 ± 2, 5 ± 1
- CC1(CBr)CC=C1Br → C=C/C(Br)=C(\C)CBr: 39 ± 1, -6 ± 1
- CC/N=C(\Cl)C1CN1 → C=[NH+][CH-]/C(Cl)=N/CC: 41 ± 1, 11 ± 1
- C[C@H]1C2=C(C=O)[C@H]21 → C/C=C1C=C\1C=O: 42 ± 1, -18 ± 1
- CC(O)(O)C1NO1 → CC(O)(O)/C=[NH+]/[O-]: 47 ± 1, -5 ± 1
- C=CP1CC=C=N[C@H]1[C@@H]1CN1 → C=CP1CC=C=NC1/C=[NH+]/[CH2-]: 49 ± 1, 19 ± 1
- N#COC1=NNCC1 → C=[NH+][N-]C(=C)OC#N: 61 ± 1, 33 ± 1